Calculated reactions, lowest barriers found (gas phase, electronic energies; products apart; closed-shell steps only; from a machine-learned potential, ±3 kJ/mol)

reactant: CCC1(OC)C=NOC1
product: C=O.CCC1=CNOC1
reaction energy: +109 kJ/mol
barrier: 235 kJ/mol

reactant: CCC1(OC)C=NOC1
product: C=C.COC1=CNOC1
reaction energy: +185 kJ/mol
barrier: 300 kJ/mol

reactant: CCC1(OC)C=NOC1
product: CCC1(OC)[C]NOC1
reaction energy: +145 kJ/mol
barrier: 309 kJ/mol